Calculated reactions (gas phase, electronic energies; products apart; ±0.4 kcal/mol)

reactant: C[S:1][CH:2](F)[CH2:3][Cl:4]
product: C[S:1][CH2:3][CH:2](F)[Cl:4]
bonds: broken S1-C2, C3-Cl4; formed S1-C3, C2-Cl4
barrier: 53.5 kcal/mol
reaction energy: -0.7 kcal/mol

reactant: CS[CH:1]([F:2])[CH2:3]Cl
product: CS/[CH:1]=[CH:3]/Cl.[FH:2]
bonds: broken C1-F2, C3-H4; formed F2-H4
barrier: 56.7 kcal/mol
reaction energy: 13.9 kcal/mol

reactant: CS[CH:1](F)[CH2:2][Cl:3]
product: CS[C:1](F)=[CH2:2].[ClH:3]
bonds: broken C1-H4, C2-Cl3; formed Cl3-H4
barrier: 67.2 kcal/mol
reaction energy: 17.0 kcal/mol

reactant: CS[CH:1](F)[CH2:2][Cl:3]
product: CS[C:1](F)([CH3:2])[Cl:3]
bonds: broken C1-H4, C2-Cl3; formed C1-Cl3, C2-H4
barrier: 73.1 kcal/mol
reaction energy: -3.9 kcal/mol

reactant: ClC[CH:3]([S:2][CH3:1])[F:4]
product: ClC[CH:3]=[S:2].[CH3:1][F:4]
bonds: broken C1-S2, C3-F4; formed C1-F4
barrier: 82.9 kcal/mol
reaction energy: 25.8 kcal/mol